Calculated start, saddle point and product (gas phase, no zero-point energy; from a machine-learned potential, ±0.5 kcal/mol)

C[C@@H]1CC=C[C@H]1N → CC1C=CC=C1.N (loss of ammonia)

18
reactant, positions in Å
C 1.54 1.16 0.03
C 0.24 0.57 -0.49
C -0.96 1.07 0.34
C -1.18 -0.04 1.33
C -0.52 -1.15 0.98
C 0.22 -0.97 -0.32
N -0.55 -1.59 -1.41
H 2.40 0.76 -0.51
H 1.67 0.92 1.09
H 1.54 2.24 -0.07
H 0.12 0.81 -1.55
H -0.75 2.02 0.81
H -1.85 1.20 -0.28
H -1.82 0.05 2.19
H -0.54 -2.09 1.52
H 1.24 -1.36 -0.26
H -0.00 -1.61 -2.26
H -0.77 -2.55 -1.18

18
transition state, 57 kcal/mol above the reactant
C 1.65 1.15 0.28
C 0.43 0.60 -0.43
C -0.91 0.95 0.23
C -1.05 -0.00 1.27
C -0.28 -1.12 1.05
C 0.30 -0.92 -0.31
N -0.89 -1.16 -1.27
H 2.58 0.77 -0.14
H 1.62 0.89 1.34
H 1.67 2.24 0.20
H 0.47 0.88 -1.49
H -1.20 1.99 0.36
H -1.45 -0.24 -0.85
H -1.74 0.10 2.10
H -0.29 -2.06 1.59
H 1.15 -1.52 -0.62
H -0.69 -1.03 -2.25
H -1.35 -2.05 -1.09

18
product, +9 kcal/mol relative to the reactant
C 1.82 1.33 0.20
C 0.39 0.80 0.07
C -0.55 1.40 1.08
C -1.11 0.42 1.82
C -0.59 -0.88 1.35
C 0.28 -0.67 0.35
N -0.78 -1.93 -2.58
H 2.48 0.84 -0.51
H 2.20 1.15 1.21
H 1.85 2.41 0.01
H 0.03 1.01 -0.94
H -0.72 2.46 1.19
H -1.25 -1.33 -1.91
H -1.81 0.55 2.62
H -0.87 -1.83 1.77
H 0.82 -1.42 -0.21
H -1.38 -2.00 -3.39
H -0.77 -2.85 -2.16

Changing bonds at start, saddle and product (Å; atoms numbered as listed): C3-H13 1.09, 1.70, 4.11; C6-N7 1.47, 1.55, 3.36; N7-H13 3.28, 1.15, 1.01